Computed reactions, easiest found (gas phase, electronic energies; products apart; closed-shell steps only)

Reactions of C=C1OCO/C1=N/O
* CC1=C(N=O)OCO1, energy change +13.2 ± 0.6 kcal/mol; barrier 37.6 ± 0.6 kcal/mol  ([1,5] hydrogen shift)


Reactions of CC1=[O+]CC[SiH]=C1[S-]
* C=COC(C)C1=[SiH]S1, energy change +11.4 ± 2.1 kcal/mol; barrier 59.6 ± 2.1 kcal/mol


Reactions of CCC#CC(=C=S)CPS
* C=C(C#CCC)C=S.P=S, energy change +19.9 ± 0.7 kcal/mol; barrier 32.1 ± 0.7 kcal/mol
* CCC#CC1CPSC1=S, energy change -23.0 ± 0.7 kcal/mol; barrier 42.9 ± 0.7 kcal/mol
* CCC=C=C1CPSC1=S, energy change -26.5 ± 0.7 kcal/mol; barrier 46.8 ± 0.7 kcal/mol
* C=PS.CCC=C=C=C=S, energy change +26.1 ± 0.7 kcal/mol; barrier 48.0 ± 0.7 kcal/mol
* CCC#CC(C#[S+])C[P-]S, energy change +39.1 ± 2.1 kcal/mol; barrier 52.5 ± 0.7 kcal/mol  ([1,3] hydrogen shift)
* S=C1CCC=C=C1CPS, energy change +2.7 ± 0.7 kcal/mol; barrier 113.6 ± 0.7 kcal/mol


Reactions of N[C@H]1O[C@@H]1[C@@H](Cl)C=O
* NC(C=O)O/C=C/Cl, energy change -0.6 ± 0.6 kcal/mol; barrier 35.9 ± 0.6 kcal/mol
* NC(O)/C=C(/Cl)C=O, energy change -13.6 ± 0.6 kcal/mol; barrier 53.5 ± 0.6 kcal/mol
* N=C[C@H](O)[C@@H](Cl)C=O, energy change -12.5 ± 0.6 kcal/mol; barrier 59.8 ± 0.6 kcal/mol
* N[C@H](C=O)[C@@H](Cl)C=O, energy change -18.0 ± 0.6 kcal/mol; barrier 62.9 ± 0.6 kcal/mol
* N[C@H]1O[C@@H]1/C(Cl)=C\O, energy change +4.4 ± 0.6 kcal/mol; barrier 71.8 ± 0.6 kcal/mol  ([1,3] hydrogen shift)


Reactions of CCCS[C@H]1C[C@@H]1C
* C=CC.[CH]SCCC, energy change +65.3 ± 0.6 kcal/mol; barrier 65.2 ± 0.6 kcal/mol  (retro-[2+1] cycloaddition)
* C=C(CC)SCCC, energy change -7.3 ± 0.6 kcal/mol; barrier 76.1 ± 2.1 kcal/mol


Reactions of CC1OCNC1=O
* CC1OCN=C1O, energy change +8.3 ± 0.5 kcal/mol; barrier 52.8 ± 0.5 kcal/mol  ([1,3] hydrogen shift)
* C=CC(=O)NCO, energy change +6.0 ± 0.5 kcal/mol; barrier 70.5 ± 0.5 kcal/mol
* C=NC(=O)C(C)O, energy change +16.5 ± 0.5 kcal/mol; barrier 73.1 ± 0.5 kcal/mol
* CC1=C(O)NCO1, energy change +26.2 ± 0.5 kcal/mol; barrier 85.0 ± 0.5 kcal/mol  ([1,3] hydrogen shift)
* CC(C=O)OC=N, energy change +18.2 ± 0.5 kcal/mol; barrier 85.1 ± 0.5 kcal/mol
* C=NC=O.CC=O, energy change +37.6 ± 0.5 kcal/mol; barrier 96.5 ± 2.1 kcal/mol  (loss of acetaldehyde)


Reactions of C=C(C=C=O)CCBr
* O=C1C=C(CCBr)C1, energy change +1.1 ± 0.6 kcal/mol; barrier 29.5 ± 0.6 kcal/mol  (ring closure (ring of 4))
* Br.C=CC(=C)C=C=O, energy change +19.4 ± 0.6 kcal/mol; barrier 60.5 ± 0.6 kcal/mol  (loss of hydrogen bromide)
* O=C=CC1(CBr)CC1, energy change +8.4 ± 0.6 kcal/mol; barrier 65.8 ± 2.1 kcal/mol
* C/C(C=C=O)=C/CBr, energy change -2.6 ± 0.6 kcal/mol; barrier 76.1 ± 0.6 kcal/mol  ([1,3] hydrogen shift)
* C=C1C=C(O)C(Br)C1, energy change -13.7 ± 0.6 kcal/mol; barrier 76.1 ± 0.6 kcal/mol
* C=C(C#CO)CCBr, energy change +30.9 ± 0.6 kcal/mol; barrier 92.8 ± 0.6 kcal/mol


Reactions of CO[C@]1(C)CN[C@@]1(O)Br
* Br.COC1(C)CNC1=O, energy change -4.1 ± 0.7 kcal/mol; barrier 9.9 ± 0.7 kcal/mol  (loss of hydrogen bromide)
* COC(C)(CN)C(=O)Br, energy change -16.3 ± 0.6 kcal/mol; barrier 39.4 ± 0.7 kcal/mol
* COC1(C)CN=C1Br.O, energy change +16.6 ± 0.6 kcal/mol; barrier 64.4 ± 0.6 kcal/mol  (loss of water)
* C=C1CNC1(O)Br.CO, energy change +22.5 ± 0.7 kcal/mol; barrier 76.8 ± 0.6 kcal/mol  (loss of methanol)


Reactions of C=NC1(C)SCCB1C
* C=NC(=C)SCCBC, energy change +27.9 ± 0.6 kcal/mol; barrier 35.3 ± 0.6 kcal/mol
* C=NC1(C)[SH+]CC=[B-]1C, energy change +47.8 ± 0.7 kcal/mol; barrier 56.8 ± 0.7 kcal/mol  (hydrogen shift)
* C=[B-]1CCSC(C)=[N+]1C, energy change -0.1 ± 0.6 kcal/mol; barrier 59.6 ± 0.7 kcal/mol
* C=NC(=C)B(C)CCS, energy change +18.1 ± 0.6 kcal/mol; barrier 61.5 ± 2.1 kcal/mol


Reactions of CC[C@H](N)[C@@](N)(O)OC
* CCC(N)C(N)=O.CO, energy change -1.3 ± 0.6 kcal/mol; barrier 36.9 ± 0.6 kcal/mol  (loss of methanol)
* CCC(N)C(=N)OC.O, energy change +8.0 ± 0.6 kcal/mol; barrier 47.8 ± 0.6 kcal/mol  (loss of water)
* CCC(N)C(=N)O.CO, energy change +11.7 ± 0.6 kcal/mol; barrier 49.2 ± 0.6 kcal/mol  (loss of methanol)
* CCC(N)C(=O)O.CN, energy change -2.3 ± 0.6 kcal/mol; barrier 72.3 ± 0.6 kcal/mol  (loss of methylamine)


Reactions of C[C@H]1CO[C@@H]2CCN12
* CC(CO)N1C=CC1, energy change +18.5 ± 0.6 kcal/mol; barrier 62.4 ± 0.6 kcal/mol
* C=C(C)N1CCC1O, energy change +0.5 ± 0.6 kcal/mol; barrier 81.0 ± 0.6 kcal/mol
* CC1COC2[CH-]C[NH+]12, energy change +62.1 ± 0.6 kcal/mol; barrier 87.8 ± 0.6 kcal/mol  (hydrogen shift)
* C=COCC(C)N=C, energy change +10.6 ± 0.6 kcal/mol; barrier 88.8 ± 0.6 kcal/mol


Reactions of CCCC1CCN(C)N1
* C=NCCC(N)CCC, energy change -9.6 ± 0.6 kcal/mol; barrier 70.4 ± 0.7 kcal/mol
* CCC.CN1CCC=N1, energy change +8.1 ± 0.6 kcal/mol; barrier 101.2 ± 0.6 kcal/mol